Computed barriers for different R in [R]C(C(=O)O)C(=O)O (loss of carbon dioxide) (gas phase, electronic energies; products apart; lowest routes found)

R = isopropyl: CC(C)C(C(=O)O)C(=O)O → CC(C)C=C(O)O.O=C=O

R,barrier / kcal/mol,reaction energy / kcal/mol
carboxy,27.7 ± 0.4,-4.8 ± 0.4
methoxycarbonyl,28.0 ± 0.4,-3.5 ± 0.4
acetyl,28.8 ± 0.4,-2.9 ± 0.4
trifluoromethyl,29.4 ± 0.8,7.7 ± 0.8
chloro,29.7 ± 0.6,13.9 ± 0.6
amino,29.9 ± 0.6,13.9 ± 0.6
4-methoxyphenyl,30.2 ± 0.6,13.5 ± 0.6
hydroxy,30.5 ± 0.3,18.6 ± 0.3
methoxymethyl,30.7 ± 0.4,13.0 ± 0.4
vinyl,31.2 ± 0.4,11.7 ± 0.4
cyclopropyl,31.4 ± 0.4,16.1 ± 0.4
2-oxopropyl,31.6 ± 0.4,16.4 ± 0.4
acetamido,31.7 ± 0.8,11.1 ± 0.8
methoxy,31.8 ± 0.4,13.8 ± 0.4
fluoro,31.8 ± 0.6,14.8 ± 0.6
carbamoyl,31.9 ± 0.7,1.1 ± 0.7
tert-butyl,32.0 ± 0.4,18.4 ± 0.5
acetoxy,32.4 ± 0.4,14.3 ± 0.4
dimethylamino,32.5 ± 0.7,10.9 ± 0.7
fluoromethyl,32.7 ± 0.6,14.6 ± 0.6
dihydroxyboryl,32.9 ± 0.7,9.7 ± 0.7
isopropyl,33.3 ± 0.4,19.0 ± 0.4
difluoromethyl,33.4 ± 0.7,13.2 ± 0.7
mercapto,34.0 ± 0.6,9.7 ± 0.6
methylsulfinyl,34.5 ± 0.7,6.3 ± 0.7
allyl,35.0 ± 0.4,16.6 ± 0.4
aminomethyl,35.5 ± 0.6,12.6 ± 0.6
hydroxymethyl,35.9 ± 0.4,15.3 ± 0.4
chloromethyl,36.2 ± 0.6,14.7 ± 0.6
propargyl,36.2 ± 0.4,16.2 ± 0.4
2-hydroxyethyl,37.6 ± 0.4,13.5 ± 0.4
carboxymethyl,39.7 ± 0.4,12.9 ± 0.5